Isomers, calculated energies in kcal/mol (gas phase, electronic energies; best shapes found; from a machine-learned potential, ±0.6 kcal/mol)

| isomer | energy |
|---|---|
| CC1CNSCN1 | 0 |
| C=NC(C)CNS | 17 |
| CC1[CH-]NSC[NH2+]1 | 75 |

| isomer | energy |
|---|---|
| C/N=C(/CBr)CC=N | 0 |
| C=NC(=C)C(N)CBr | 3 |
| C=N/C(=C/NC)CBr | 8 |
| C/N=C(/CBr)C1CN1 | 17 |
| CN/C(=C/Br)C1CN1 | 21 |
| C=[NH+][CH-]/C(CBr)=N\C | 27 |